Lowest calculated barriers found (electronic energies, gas phase; reactants and products apart; closed-shell steps only; machine-learned potential)

product, barrier, reaction energy (kJ/mol)

Start: C[C@]12CC[C@H]([C@H]1N)[C@@H]2O
C[C@@]1(C=N)CCC[C@@H]1O	244 ± 9	-45 ± 3
Start: CC(=O)N1C=N1.NC(O)=C=C=O
CC(=O)N1NC1C(=C=O)C(=N)O	18 ± 4	-198 ± 4  (addition)
Start: C[C@@H]1N[C@@H](O)OCC1=O
CC(N)C(=O)COC=O	149 ± 3	-24 ± 3
CC1N=COCC1=O.O	208 ± 3	37 ± 3  (loss of water)
CC(/N=C\O)C(=O)CO	227 ± 3	11 ± 3
CC(/N=C/O)C(=O)CO	236 ± 3	9 ± 3
Start: CO/C(C)=C(\C)N=O
COC1CON=C1C	269 ± 2	-60 ± 2
C/C(=N\O)C1(C)CO1	375 ± 2	-34 ± 2